Calculated start, saddle point and product (gas phase, electronic energies; ±0.6 kcal/mol)

C[BH-](C)[NH+]1CC1N(C)C → C[BH-](C)N1CC1[NH+](C)C ([1,3] hydrogen shift)

26
reactant, positions in Å
C 1.057 1.274 -0.635
N 0.363 -0.025 -0.670
C 0.247 0.825 0.516
N 0.930 0.359 1.673
C 1.348 1.473 2.512
C 0.094 -0.576 2.420
H 0.646 1.991 -1.326
H 2.130 1.229 -0.530
H 0.992 -0.802 -0.499
H -0.756 1.231 0.627
H 0.496 2.054 2.889
H 1.999 2.135 1.944
H 1.902 1.086 3.364
H 0.672 -0.987 3.245
H -0.219 -1.389 1.769
H -0.804 -0.093 2.826
C -1.764 -1.460 -0.953
B -0.899 -0.294 -1.657
C -0.274 -0.692 -3.087
H -2.626 -1.722 -1.570
H -1.190 -2.385 -0.819
H -2.161 -1.179 0.029
H -1.463 0.788 -1.663
H 0.377 0.081 -3.509
H 0.309 -1.620 -3.048
H -1.070 -0.860 -3.818

26
transition state, 44.2 kcal/mol above the reactant
C 0.805 1.501 -0.647
N 0.294 0.132 -0.633
C -0.031 1.022 0.471
N 0.739 0.347 1.537
C 1.612 1.175 2.375
C -0.130 -0.539 2.328
H 0.321 2.166 -1.351
H 1.869 1.645 -0.509
H 1.069 -0.272 0.515
H -1.039 1.351 0.677
H 1.014 1.791 3.045
H 2.222 1.812 1.744
H 2.253 0.524 2.965
H 0.490 -1.160 2.968
H -0.699 -1.162 1.642
H -0.810 0.052 2.940
C -1.708 -1.475 -0.966
B -0.834 -0.313 -1.680
C -0.085 -0.789 -3.027
H -2.486 -1.842 -1.640
H -1.096 -2.345 -0.693
H -2.227 -1.141 -0.059
H -1.500 0.710 -1.856
H 0.554 -0.012 -3.460
H 0.547 -1.667 -2.856
H -0.807 -1.066 -3.800

26
product, +30.6 kcal/mol relative to the reactant
C 1.078 1.251 -0.804
N 0.405 -0.043 -0.758
C 0.270 0.807 0.343
N 0.984 0.280 1.555
C 1.358 1.337 2.515
C 0.175 -0.803 2.168
H 0.646 2.025 -1.430
H 2.163 1.255 -0.734
H 1.819 -0.151 1.157
H -0.678 1.256 0.622
H 0.447 1.808 2.873
H 1.971 2.070 1.999
H 1.901 0.900 3.348
H 0.747 -1.275 2.962
H -0.074 -1.507 1.379
H -0.732 -0.359 2.567
C -1.843 -1.313 -0.857
B -0.924 -0.217 -1.628
C -0.494 -0.663 -3.118
H -2.777 -1.490 -1.399
H -1.338 -2.284 -0.775
H -2.138 -1.009 0.157
H -1.471 0.897 -1.623
H 0.180 0.058 -3.596
H 0.021 -1.629 -3.118
H -1.364 -0.761 -3.773

Changing bonds at start, saddle and product (Å; atoms numbered as listed): N2–H9 1.01, 1.44, 2.38; N4–H9 2.46, 1.24, 1.02


COC#CC(C)C(F)(F)Cl → COC#CC(C)=C(F)F.Cl (loss of hydrogen chloride)

17
reactant, positions in Å
C -0.753 -1.636 -2.824
O -0.250 -0.290 -2.746
C -0.151 0.143 -1.522
C -0.071 0.556 -0.394
C 0.065 1.063 0.973
C 1.530 1.231 1.375
C -0.678 0.125 1.921
F -1.951 -0.034 1.534
F -0.117 -1.092 1.941
Cl -0.698 0.749 3.580
H -0.817 -1.867 -3.880
H -0.064 -2.314 -2.325
H -1.734 -1.689 -2.359
H -0.451 2.022 1.055
H 2.019 1.879 0.654
H 1.612 1.675 2.364
H 2.035 0.268 1.370

17
transition state, 60.1 kcal/mol above the reactant
C -0.045 -1.435 -3.225
O 0.684 -0.302 -2.716
C 0.454 -0.055 -1.464
C 0.261 0.184 -0.300
C 0.078 0.555 1.084
C 1.296 0.582 1.997
C -1.123 0.081 1.678
F -2.111 -0.345 1.006
F -1.243 -0.117 2.927
Cl -1.862 2.601 1.796
H 0.186 -2.318 -2.634
H -1.112 -1.226 -3.193
H 0.287 -1.563 -4.248
H -0.428 1.662 1.141
H 1.041 1.025 2.956
H 2.058 1.194 1.524
H 1.697 -0.419 2.147

17
product, +16.0 kcal/mol relative to the reactant
C -0.198 -0.944 -3.220
O 0.534 0.057 -2.484
C 0.358 -0.019 -1.200
C 0.183 -0.095 -0.008
C 0.074 -0.142 1.414
C 1.230 0.320 2.253
C -1.056 -0.580 1.963
F -2.109 -0.991 1.294
F -1.270 -0.676 3.257
Cl -0.693 3.282 0.240
H 0.113 -1.934 -2.897
H -1.265 -0.810 -3.057
H 0.053 -0.786 -4.262
H -0.417 2.103 -0.191
H 1.011 0.219 3.312
H 1.449 1.366 2.039
H 2.120 -0.264 2.020

Bond lengths, start to saddle to product (Å; atoms in order): C5–H14 1.09, 1.22, 2.80; C7–Cl10 1.77, 2.63, 4.24; Cl10–H14 2.84, 1.84, 1.29


OC1C=C(Cl)[C]N1 → N=C=C(Cl)/C=C/O (ring opening)

11
reactant, positions in Å
O 1.283 0.739 -1.199
C 0.724 -0.024 -0.169
N -0.240 -1.034 -0.638
C -1.454 -1.002 -0.130
C -1.361 0.213 0.748
Cl -2.712 0.754 1.641
C -0.152 0.787 0.727
H 2.087 0.317 -1.507
H 1.503 -0.541 0.402
H 0.046 -1.755 -1.281
H 0.188 1.667 1.246

11
transition state, 26.1 kcal/mol above the reactant
O 1.671 1.063 -0.845
C 0.863 0.201 -0.182
N -0.577 -1.183 -0.925
C -1.401 -1.118 0.040
C -1.342 0.116 0.737
Cl -2.667 0.733 1.629
C -0.142 0.777 0.630
H 2.468 0.609 -1.126
H 1.304 -0.752 0.078
H -0.257 -2.103 -1.213
H -0.008 1.777 1.017

11
product, -9.4 kcal/mol relative to the reactant
O 2.196 1.456 0.045
C 1.186 0.554 0.171
N -1.556 -1.793 -1.417
C -1.325 -0.987 -0.520
C -1.182 -0.003 0.342
Cl -2.378 0.148 1.600
C -0.078 0.950 0.323
H 3.036 0.997 0.053
H 1.455 -0.494 0.124
H -1.128 -2.709 -1.296
H -0.312 2.003 0.417

Bond lengths, start to saddle to product (Å; atoms in order): C2–N3 1.47, 2.13, 3.94